Isomers, calculated energies in kcal/mol (electronic energies, gas phase; best shapes found; machine-learned potential)

C[C@H]1CNO[C@@]2(CS2)N1 < CC1CNOC(C[S-])=[NH+]1 < C[C@H]1CNO[C@H](C=S)N1
0, 4 ± 1, 6 ± 1

C=C/C(N=C)=N\O < C=NC1=NOC1C < C=N/C(=C\C)N=O < C=N/C(=C/C)N=O < C=CON=C=NC
0, 11 ± 1, 14 ± 2, 16 ± 1, 19 ± 1

ClCCC1CN=CO1 < O=CNC/C=C/CCl ≈ O=CNC/C=C\CCl < O=C/N=C\CCCCl < O/C=N\C/C=C/CCl < O=CN1CC1CCCl ≈ O/C=N\C/C=C\CCl < [C-]#[N+]CC(O)CCCl
0, 1 ± 1, 1 ± 1, 6 ± 1, 15 ± 1, 18 ± 1, 18 ± 1, 19 ± 1

[BH2-]1CC[NH+]=CO1 < BOC1CCN1 < [BH2-]1OC2CC[NH+]12
0, 13 ± 1, 17 ± 1

CC1=NC(=N)CCC1 < CC/C(C)=N\C1=NC1 < CC1(NC2=NC2)CC1 < CC1(/N=C2\CN2)CC1 < CC/C(C)=N/C1=CN1
0, 47 ± 1, 56 ± 1, 64 ± 1, 82 ± 1

CC1NC(=N)OC1=O < N=C1CC(N)C(=O)O1 < CC(N)C(=O)OC#N < C/C(N)=C(\O)OC#N
0, 6 ± 1, 28 ± 1, 48 ± 1